[1,5] hydrogen shift, calculated (electronic energies, gas phase; closed-shell steps only; machine-learned potential, ±2 kJ/mol)

reaction energy in kJ/mol
- [OH2+]COc1ccccc1 → OC/[O+]=C1\C=CC=CC1: -42
- CC1=NC(=S)CCC1C → CC1=C(C)N=C(S)CC1: 1
- CC(=N)/C(F)=C1\CN1 → C/C(N)=C(/F)C1=NC1: -25
- CC#C/C=C(\Cl)C(C)=O → C=C=C=CC(Cl)C(C)=O: 70
- C/N=C1\C=CSC1NN → C=NC1=CCSC1NN: 23
- CC1=C(C)C(=S)OC1 → C=C1COC(S)=C1C: 77